Calculated relative energies of isomers, kcal/mol (gas phase, electronic energies; best shapes found)

ClC1=C=CCSO1 ≈ O=S1CC1C#CCl < ClC#CC1CSO1
0.0, 0.0, 7.5 ± 0.5

---

C=C/C(C/C(N)=C/C)=[NH+]/C[S-] < C=C=C(CC(=N)CC)NCS < C=C=C(C/C(N)=C/C)NCS
0.0, 1.3 ± 0.8, 2.6 ± 0.8

---

C=NC(=C)C(=S)Br < S=C(Br)C1=NCC1 < S/C(Br)=C1\CC=N1 < S=C=C=NCCBr
0.0, 0.6 ± 0.5, 8.5 ± 0.5, 19.7 ± 2.1

---

O[C@H]1CC(=S)O[C@@H]1O < O=CC(O)CC(O)=S < O=COC(=S)CCO < O=CCC(=S)OCO
0.0, 2.8 ± 0.6, 9.0 ± 0.6, 12.2 ± 0.6